Calculated reactions, lowest barriers found (gas phase, electronic energies; reactants and products apart; ±0.018 eV)

Reactant: CCO.CCOC(C)=O
Product: CCOC(C)(O)OCC
Barrier: 1.73 eV
Reaction energy: 0.04 eV

Reactant: CCO.CCOC(C)=O
Product: CC(=O)CCO.CCO
Barrier: 3.51 eV
Reaction energy: 0.48 eV

Reactant: CCO.CCOC(C)=O
Product: C.CCOC(=O)OCC
Barrier: 3.64 eV
Reaction energy: -0.34 eV


Reactant: C=[O+][O-].CC(=O)OCC1CO1
Product: C[C@]1(OC[C@H]2CO2)OCOO1
Barrier: -0.03 eV
Reaction energy: -1.77 eV

Reactant: C=[O+][O-].CC(=O)OCC1CO1
Product: CC(=O)OC[C@H]1O[C@@H]1COO
Barrier: 0.91 eV
Reaction energy: -2.31 eV

Reactant: C=[O+][O-].CC(=O)OCC1CO1
Product: C[C@]1(OC[C@H]2CO2)COOO1
Barrier: 1.20 eV
Reaction energy: 0.58 eV